Computed reactions, easiest found (gas phase, no zero-point energy; reactants and products apart; closed-shell steps only)

C=C(C)SCN

| product | barrier (kcal/mol) | reaction energy (kcal/mol) | kind |
|---|---|---|---|
| C=N.CC(C)=S | 37 ± 1 | 18 ± 1 |  |
| CC(=S)CCN | 44 ± 1 | -3 ± 1 | [1,3] shift of a group |
| C=C=C.NCS | 91 ± 1 | 37 ± 1 |  |

C[C@H]1O[C@@H]1C(=N)[C@H](Cl)CCl

| product | barrier (kcal/mol) | reaction energy (kcal/mol) | kind |
|---|---|---|---|
| CCC(=O)C(=N)C(Cl)CCl | 64 ± 2 | -22 ± 1 |  |
| C=C[C@H](O)C(=N)[C@H](Cl)CCl | 65 ± 1 | -6 ± 1 |  |
| CC(=O)/C=C(\N)C(Cl)CCl | 80 ± 2 | -30 ± 1 |  |

C=C(Cl)/C(=C\C)CC(S)Cl

| product | barrier (kcal/mol) | reaction energy (kcal/mol) | kind |
|---|---|---|---|
| C=C/C(CC(S)Cl)=C(\C)Cl | 38 ± 1 | -3 ± 1 | [1,5] hydrogen shift |
| C=C(Cl)/C(=C\C)CC=S.Cl | 41 ± 1 | 15 ± 1 | loss of hydrogen chloride |
| C=C(Cl)C(=C)CC.S=CCl | 42 ± 1 | 20 ± 1 |  |
| C=C(Cl)[C@]1(CC)C[C@@H](Cl)S1 | 43 ± 2 | -6 ± 1 |  |
| C=C(Cl)C(=C\C)/C=C/S.Cl | 50 ± 1 | 12 ± 1 | loss of hydrogen chloride |

C=C1CCCOC1S

| product | barrier (kcal/mol) | reaction energy (kcal/mol) | kind |
|---|---|---|---|
| C=C(C=S)CCCO | 40 ± 1 | 8 ± 1 |  |
| CC1=C(S)OCCC1 | 55 ± 2 | -5 ± 1 |  |
| C/C(=C/S)CCC=O | 60 ± 1 | 0 ± 1 |  |
| C/C(=C\S)CCC=O | 61 ± 1 | 0 ± 1 |  |
| C1CO[C@H]2SC[C@H]2C1 | 78 ± 2 | 0 ± 1 |  |
| C=CCC(=C)C(O)S | 84 ± 1 | 14 ± 1 |  |

C/N=C1/[C@@H](C)B[C@H]1C

| product | barrier (kcal/mol) | reaction energy (kcal/mol) | kind |
|---|---|---|---|
| BC(C)/C(C=C)=N\C | 18 ± 1 | 1 ± 1 |  |
| C/C=C1/C(C)BN1C | 20 ± 1 | -33 ± 1 | [1,3] shift of a group |
| C/C=B/C(C)/C=N/C | 40 ± 1 | 10 ± 1 |  |
| CNC1=C(C)BC1C | 60 ± 1 | -14 ± 1 |  |

FC1C/C(=N\N=S)O1

| product | barrier (kcal/mol) | reaction energy (kcal/mol) | kind |
|---|---|---|---|
| F[C@H]1C[C@@]2(N=NS2)O1 | 16 ± 1 | -2 ± 1 | ring closure (ring of 4) |
| FC1C=C(/N=N\S)O1 | 36 ± 1 | 15 ± 1 | [1,5] hydrogen shift |
| F.S=N/N=C1\C=CO1 | 70 ± 2 | 33 ± 2 | loss of hydrogen fluoride |

CCCC/C=N\SC

| product | barrier (kcal/mol) | reaction energy (kcal/mol) | kind |
|---|---|---|---|
| C=CC.C=CNSC | 67 ± 1 | 29 ± 1 | loss of propene |
| CCCC[C]NSC | 79 ± 1 | 40 ± 1 | [1,2] hydrogen shift |
| CCCC.[C-]#[N+]SC | 89 ± 1 | 29 ± 1 |  |
| CSNC1CCCC1 | 91 ± 1 | -6 ± 1 |  |

CCN1CC(NO)CCO1

| product | barrier (kcal/mol) | reaction energy (kcal/mol) | kind |
|---|---|---|---|
| C/C=N/CC(CCO)NO | 61 ± 1 | -25 ± 1 |  |
| CCN1CC(=N)CCO1.O | 66 ± 1 | -27 ± 1 | loss of water |
| CC/N=C\C(CCO)NO | 69 ± 2 | -16 ± 1 |  |
| CCN(C)OCC/C=N\O | 103 ± 1 | 7 ± 1 |  |

C1[C@@H]2C[C@H]1S2

| product | barrier (kcal/mol) | reaction energy (kcal/mol) | kind |
|---|---|---|---|
| C=CCC=S | 44 ± 2 | -21 ± 1 |  |

N=C1C(=O)COC(N)C1=O

| product | barrier (kcal/mol) | reaction energy (kcal/mol) | kind |
|---|---|---|---|
| N=COCC(=O)C(N)=C=O | 52 ± 1 | 4 ± 1 |  |
| N=CC(=O)C(=N)C(=O)CO | 61 ± 1 | 6 ± 1 |  |
| N=C(C(=O)C=O)/C(O)=C/N | 68 ± 1 | 7 ± 1 |  |
| N#CC(=O)C(N)OC[C]O | 70 ± 1 | 56 ± 1 |  |
| N=C1C(=O)C(N)OC=C1O | 72 ± 1 | -4 ± 1 | [1,3] hydrogen shift |
| N=C1C(=O)COC(N)=C1O | 79 ± 1 | -12 ± 1 | [1,3] hydrogen shift |

O/C=C(/O)S.O=NC(=O)OO

| product | barrier (kcal/mol) | reaction energy (kcal/mol) | kind |
|---|---|---|---|
| O=C(NOC(O)C(=O)S)OO | 3 ± 1 | -55 ± 1 | addition |
| O=C(S)C(O)N(O)C(=O)OO | 4 ± 1 | -58 ± 1 | addition |
| O=C(NOC(O)C(O)=S)OO | 5 ± 1 | -55 ± 1 | addition |
| O=N[C@](O)(OO)[C@@H](O)C(=O)S | 9 ± 1 | -29 ± 1 | addition |

CCCC(C)(C)CNS

| product | barrier (kcal/mol) | reaction energy (kcal/mol) | kind |
|---|---|---|---|
| C.C=C(CCC)CNS | 94 ± 2 | 21 ± 1 | loss of methane |
| CCCC(C)(CC)NS | 105 ± 1 | 0 ± 1 |  |